Loss of hydrogen fluoride, calculated (gas phase, no zero-point energy; products apart; closed-shell steps only; from a machine-learned potential, ±0.6 kcal/mol)

reaction energy, barrier in kcal/mol
- C=COC(C)(F)NS → C=CO/C(C)=N/S.F: 8.8, 43.4
- O=C1CCC(F)(CF)C1 → F.O=C1CC/C(=C/F)C1: 16.4, 62.7
- FC[C@@H]1C[C@H]1Cl → C=C1CC1Cl.F: 23.5, 73.1
- CC(C)=CC(C)(F)C#CBr → C=C(C#CBr)C=C(C)C.F: 8.8, 53.4
- CCC(F)C(C)(C)Cl → C/C=C\C(C)(C)Cl.F: 18.0, 66.8
- CC([SiH3])([SiH2]C(=O)F)C(=N)O → CC1([SiH3])[SiH2]C(=O)OC1=N.F: 9.9, 37.6
- CS/C(CF)=C(/N)CCN → C=C(SC)C(=N)CCN.F: 9.4, 26.9
- O=C1CCC(F)(CF)C1 → F.O=C1C=C(CF)CC1: 10.5, 55.6
- C[C@@H](/N=C1/C[C@H]1F)OC#N → CC(N=C1C=C1)OC#N.F: 15.1, 66.3
- FCC1CCNCC1 → C=C1CCNCC1.F: 11.5, 64.4
- FC(=S)[C@@H]1CN2C[C@@H]2S1 → F.S=C=C1CN2CC2S1: 16.1, 64.7
- CC[C@@H](C)[C@](C)(F)S → CCC(C)C(C)=S.F: 10.2, 44.7
- CC(F)SN=C=S → C=CSN=C=S.F: 14.2, 59.6
- CC(C)C(F)(S)CCS → CC(C)C(=S)CCS.F: 8.0, 43.2
- O=C1C[C@@H](Br)[C@H](F)O1 → F.O=C1CC(Br)=CO1: 21.0, 65.4
- COC(N)(F)N=N → COC(=N)N=N.F: 12.6, 43.7
- FCC1CCNCC1 → CC1CC=NCC1.F: 4.9, 87.2
- CONC(F)(Br)NCN → CO/N=C(/Br)NCN.F: 5.3, 34.7
- O=C1CCC(F)(CF)C1 → F.O=C1CC=C(CF)C1: 14.9, 61.5
- FCC[C@@]12C[C@@H]1N2 → C=C[C@]12C[C@H]1N2.F: 10.1, 65.9
- FC1N=CCN1 → F.c1c[nH]cn1: -9.6, 42.3